Calculated reactions and barriers (gas phase, no zero-point energy; reactants and products apart; from a machine-learned potential)

C1=C[C@H:1]2CO[C@@H:2]([N:3]=1)[S:4]2 → C(/C=[CH:1]\CO[CH:2]=[S:4])#[N:3] (rearrangement): broken C1-S4, C2-N3; Ea = 3 ± 2 kJ/mol   ΔE -176 ± 2 kJ/mol

C1=N[C@@H:3]2OC[C@H:2]([CH:1]=1)[S:4]2 → C(/N=[CH:3]\OC[CH:2]=[S:4])#[CH:1] (rearrangement): broken C1-C2, C3-S4; Ea = 115 ± 2 kJ/mol   ΔE 18 ± 2 kJ/mol

C1=N[C@@H:2]2OC[C@H]([CH:1]=1)[S:3]2 → C1#[N+][CH-:2]OC[C@@H]2[C@H:1]1[S:3]2 (rearrangement): broken C2-S3; formed C1-S3; Ea = 117 ± 9 kJ/mol   ΔE 38 ± 2 kJ/mol

CO/[C:1](=[CH:2]\O)[O:3]C#[N:4] → C(=[O:3])=[NH:4].CO[C:1]#[C:2]O (loss of isocyanic acid): broken C1-O3, C2-H5; formed N4-H5; Ea = 212 ± 2 kJ/mol   ΔE 97 ± 2 kJ/mol

CO/[C:1](=C\[OH:2])O[C:3]#[N:4] → CO[C:1]1(C=[O:2])O[C:3]1=[NH:4] (rearrangement): broken O2-H5; formed C1-C3, N4-H5; Ea = 281 ± 2 kJ/mol   ΔE 6 ± 2 kJ/mol

CO/[C:1](=C\[OH:2])OC#N → CO[CH:1](C=[O:2])OC#N (rearrangement): broken O2-H3; formed C1-H3; Ea = 303 ± 2 kJ/mol   ΔE -34 ± 2 kJ/mol

O/C=C(\O[CH3:1])O[C:2]#[N:3] → O/C=C1\O[CH2:1][C:2](=[NH:3])O1 (rearrangement): broken C1-H4; formed C1-C2, N3-H4; Ea = 363 ± 2 kJ/mol   ΔE -88 ± 2 kJ/mol

O=[N:1][N:2]=C=N[CH2:3][Br:4] → C(N=[CH2:3])#[N:2].O=[N:1][Br:4] (fragmentation): broken N1-N2, C3-Br4; formed N1-Br4; Ea = 71 ± 2 kJ/mol   ΔE 5 ± 2 kJ/mol

C1C[C:2]2=[CH:1]C2S1.CCCC(=[CH2:3])[OH:4] → CCCC([CH2:3][C@:2]12CCS[C@H]1[CH2:1]2)=[O:4] (addition): broken O4-H5; formed C1-H5, C2-C3; Ea = 34 ± 4 kJ/mol   ΔE -286 ± 4 kJ/mol

C1=C2C1SC[CH2:1]2.CCC[C:3](O)=[CH2:2] → CCC[C@@:3](O)([C@H:1]1CS[C@H]2C=C21)[CH3:2] (addition): broken C1-H4; formed C1-C3, H4-C2; Ea = 346 ± 4 kJ/mol   ΔE -90 ± 4 kJ/mol

CN1CCC(F)([N:1]=O)[CH2:2]1 → C[N+]1=[CH:2]C(F)([NH:1][O-])CC1 ([1,3] hydrogen shift): broken C2-H3; formed N1-H3; Ea = 196 ± 3 kJ/mol   ΔE 92 ± 9 kJ/mol

CN1C[CH2:1][C:2](N=O)([F:3])C1 → CN1C[CH:1]=[C:2](N=O)C1.[FH:3] (loss of hydrogen fluoride): broken C1-H4, C2-F3; formed F3-H4; Ea = 295 ± 3 kJ/mol   ΔE 57 ± 3 kJ/mol

C/N=C1\[S:1][O:2][CH:3]1[N:4](C)O → C/N=C(\[S:1][N:4](C)O)[CH:3]=[O:2] (rearrangement): broken S1-O2, C3-N4; formed S1-N4; Ea = 208 ± 9 kJ/mol   ΔE -61 ± 3 kJ/mol

C/N=[C:1]1\[S:2][O:3][CH:4]1N(C)O → CN(O)[CH:4]=[O:3].CN=[C:1]=[S:2] (retro-[2+2] cycloaddition): broken C1-C4, S2-O3; Ea = 228 ± 10 kJ/mol   ΔE -135 ± 3 kJ/mol

C/N=C1\SOC1[N:1]([CH3:2])[OH:3] → C/N=C1\SOC1[N:1]=[CH2:2].[OH2:3] (loss of water): broken N1-O3, C2-H4; formed O3-H4; Ea = 258 ± 3 kJ/mol   ΔE -88 ± 3 kJ/mol

C/N=[C:1]1\[S:2]O[CH:3]1N(C)O → CN=[C:1]=[C:3](O[SH:2])N(C)O (rearrangement): broken C1-S2, C3-H4; formed S2-H4; Ea = 285 ± 3 kJ/mol   ΔE 107 ± 3 kJ/mol

C[C:1]#C[N:2]1[C@@H]2[C@@H](Br)[C@@:3]21[NH2:4] → C[CH:1]=C=[N:2][C@@H]1[C@@H](Br)[C:3]1=[NH:4] (rearrangement): broken N2-C3, N4-H5; formed C1-H5; Ea = 86 ± 3 kJ/mol   ΔE -122 ± 3 kJ/mol

CC#C[N:1]1[C@@H:2]2[C@@H:3](Br)[C@:4]12N → CC#C/[N:1]=[CH:2]\[C:4](N)=[CH:3]\Br (rearrangement): broken N1-C4, C2-C3; Ea = 95 ± 3 kJ/mol   ΔE -215 ± 3 kJ/mol

C1O[CH:2]=C([OH:1])P1.N=C(O)C[C:4]#[CH:3] → N=C(O)C[C:4]([CH:2]1OCPC1=[O:1])=[CH2:3] (addition): broken O1-H5; formed C2-C4, H5-C3; Ea = 87 ± 4 kJ/mol   ΔE -198 ± 4 kJ/mol

N=C(O)C[C:4]#[CH:3].OC1=[CH:1]OC[PH:2]1 → N=C(O)C/[CH:4]=[CH:3]/[CH:1]1OC[P:2]=C1O (addition): broken P2-H5; formed C1-C3, H5-C4; Ea = 112 ± 4 kJ/mol   ΔE -180 ± 4 kJ/mol

C#C[CH2:3]C(O)=[NH:4].O[C:1]1=[CH:2]OCP1 → C#C/[CH:3]=C(/O)[NH:4][C:1]1(O)PCO[CH2:2]1 (addition): broken C3-H5; formed C1-N4, C2-H5; Ea = 163 ± 4 kJ/mol   ΔE -57 ± 4 kJ/mol

C#CCC(=[NH:3])[OH:4].C1=C([OH:1])[PH:2]CO1 → C#CCC([NH2:3])=[O:4].C1=C([OH:1])[PH:2]CO1 (exchange): broken O1-H5, P2-H6, O4-H7; formed O1-H6, P2-H7, H5-N3; Ea = 235 ± 4 kJ/mol   ΔE -49 ± 4 kJ/mol

C1=C[SiH:2]([SH:1])[C:3]2=C(C1)C2 → C(=C/[SiH:2]=[S:1])/CC1=[CH:3]C1 (rearrangement): broken S1-H4, Si2-C3; formed C3-H4; Ea = 186 ± 2 kJ/mol   ΔE 82 ± 2 kJ/mol

C1=[CH:3][SiH:2]([SH:1])C2=C(C1)C2 → C(CC1=C([SiH:2]=[S:1])C1)=[CH2:3] (rearrangement): broken S1-H4, Si2-C3; formed C3-H4; Ea = 205 ± 2 kJ/mol   ΔE 65 ± 2 kJ/mol

S[SiH]1C=C[CH2:1][C:2]2=C1[CH2:3]2 → S[SiH]1C=C[CH:1]=[CH:2]C1=[CH2:3] (rearrangement): broken C1-H4, C2-C3; formed C2-H4; Ea = 218 ± 2 kJ/mol   ΔE -154 ± 2 kJ/mol

C1C2=C1[SiH]([SH:1])[CH:2]=[CH:3]C2 → C1C2=C1[Si@@H]1[S:1][C@@H:2]1[CH2:3]C2 (rearrangement): broken S1-H4; formed S1-C2, C3-H4; Ea = 242 ± 3 kJ/mol   ΔE 58 ± 2 kJ/mol

N[C@@H:1]1C(=O)[C@@H:3]([Cl:4])[O:2]1 → N[CH:1](C(=O)[CH:3]=[O:2])[Cl:4] (rearrangement): broken C1-O2, C3-Cl4; formed C1-Cl4; Ea = 74 ± 2 kJ/mol   ΔE -52 ± 2 kJ/mol

N[C@H:1]1[O:2][C@H:3](Cl)[C:4]1=O → Cl[CH:3]=[O:2].N[CH:1].[O+]#[C-:4] (fragmentation): broken C1-O2, C1-C4, C3-C4; Ea = 223 ± 2 kJ/mol   ΔE 186 ± 2 kJ/mol

O=C1[C@@H](Cl)[O:3][C@@H:2]1[NH2:1] → O=C(C(Cl)[OH:3])[CH:2]=[NH:1] (rearrangement): broken N1-H4, C2-O3; formed O3-H4; Ea = 259 ± 2 kJ/mol   ΔE -40 ± 2 kJ/mol

Cl[C@H]1O[C@H]([NH2:1])[C:2]1=[O:3] → Cl[C@H]1O[C@@H]2[NH:1][C@:2]12[OH:3] (rearrangement): broken N1-H4; formed N1-C2, O3-H4; Ea = 317 ± 2 kJ/mol   ΔE 129 ± 2 kJ/mol

CC(C)[NH:2][CH:3]=O.NC/C(Cl)=C/[OH:1] → CC(C)[NH2:2].NC/C(Cl)=C/[O:1][CH:3]=O (exchange): broken O1-H4, N2-C3; formed O1-C3, H4-N2; Ea = 140 ± 4 kJ/mol   ΔE 43 ± 4 kJ/mol

CC(C)N[CH:3]=[O:4].N[CH2:1]/C(Cl)=[CH:2]/O → CC(C)N[CH2:3][O:4][CH:2](O)/C(Cl)=[CH:1]\N (addition): broken C1-H5; formed C2-O4, H5-C3; Ea = 257 ± 4 kJ/mol   ΔE 36 ± 4 kJ/mol

O=CC[C:1](Cl)=[S:2].O=C[CH:5]1C(=[CH2:3])[O:4]1 → O=CC[C@@:1]1(Cl)[S:2][C@H:5](C=O)C(=[O:4])[CH2:3]1 (two become one): broken O4-C5; formed C1-C3, S2-C5; Ea = 83 ± 4 kJ/mol   ΔE -291 ± 4 kJ/mol

O=CC1O[C:4]1=[CH2:3].O=C[CH2:1]C(Cl)=[S:2] → O=C[C@@H]1O[C@@:4]1([S:2]/C(Cl)=[CH:1]\C=O)[CH3:3] (addition): broken C1-H5; formed S2-C4, H5-C3; Ea = 112 ± 4 kJ/mol   ΔE -125 ± 4 kJ/mol